Computed reactant, transition state and product (gas phase, no zero-point energy; ±0.6 kcal/mol)

CO[C@@H](C#CC=O)[C@H](C)N → C=O.CC(N)C=C=CC=O (loss of formaldehyde)

21
reactant, positions in Å
C 1.89 1.76 0.90
O 1.08 0.65 1.25
C -0.11 0.60 0.50
C 0.14 0.33 -0.92
C 0.30 0.09 -2.10
C 0.54 -0.19 -3.50
O -0.32 -0.57 -4.26
C -1.02 -0.48 1.12
C -0.38 -1.85 1.06
N -2.34 -0.52 0.52
H 2.75 1.75 1.57
H 2.24 1.68 -0.13
H 1.35 2.70 1.02
H -0.63 1.56 0.57
H 1.58 -0.04 -3.83
H -1.14 -0.19 2.17
H -1.01 -2.57 1.58
H 0.61 -1.84 1.51
H -0.28 -2.17 0.02
H -2.79 0.38 0.54
H -2.27 -0.80 -0.45

21
transition state, 47.9 kcal/mol above the reactant
C 1.86 1.34 0.54
O 0.73 1.21 1.16
C -0.76 0.67 0.28
C -0.34 0.45 -1.01
C 0.76 0.55 -1.65
C 1.37 0.37 -2.97
O 0.77 -0.03 -3.93
C -1.21 -0.50 1.16
C -0.37 -1.73 0.93
N -2.61 -0.82 0.95
H 2.64 0.61 0.75
H 1.62 0.97 -0.76
H 2.20 2.36 0.33
H -1.34 1.57 0.43
H 2.44 0.65 -3.03
H -1.09 -0.16 2.18
H -0.67 -2.51 1.63
H 0.69 -1.52 1.09
H -0.50 -2.11 -0.08
H -3.20 -0.02 1.15
H -2.78 -1.08 -0.01

21
product, 4.6 kcal/mol relative to the reactant
C 1.63 1.45 2.05
O 0.88 1.17 2.95
C -0.72 0.74 -0.08
C 0.27 0.71 -0.93
C 1.21 0.62 -1.84
C 0.93 0.06 -3.19
O -0.13 -0.43 -3.52
C -1.13 -0.42 0.81
C -0.19 -1.61 0.68
N -2.49 -0.86 0.52
H 2.29 0.70 1.59
H 2.22 0.95 -1.64
H 1.70 2.47 1.64
H -1.33 1.63 -0.03
H 1.76 0.12 -3.90
H -1.11 -0.07 1.84
H -0.52 -2.40 1.34
H 0.83 -1.33 0.94
H -0.19 -1.98 -0.34
H -3.15 -0.11 0.69
H -2.57 -1.11 -0.46

Changing bonds at start, saddle and product (Å; atoms numbered as listed): C1–H12 1.09, 1.37, 3.77; O2–C3 1.41, 1.81, 3.45; C5–H12 3.19, 1.30, 1.08


SC1=C(S)SCC1 → [S-]C1=C(S)CC[SH+]1 ([1,3] hydrogen shift)

13
reactant, positions in Å
S 0.83 1.86 -1.56
C 0.28 0.63 -0.44
C -0.56 0.88 0.57
S -1.27 2.42 0.95
S -0.79 -0.49 1.66
C -0.08 -1.61 0.41
C 0.89 -0.75 -0.41
H 0.89 1.07 -2.63
H -2.39 1.93 1.49
H 0.40 -2.44 0.91
H -0.89 -1.97 -0.22
H 1.87 -0.71 0.07
H 1.02 -1.17 -1.41

13
transition state, 48.4 kcal/mol above the reactant
S 0.84 2.04 -1.51
C 0.41 0.83 -0.31
C -0.20 1.17 0.84
S -1.09 2.42 1.60
S -0.45 -0.28 1.84
C -0.35 -1.38 0.39
C 0.68 -0.64 -0.49
H 0.65 1.25 -2.58
H -1.69 0.55 2.03
H -1.32 -1.41 -0.09
H -0.04 -2.37 0.70
H 0.54 -0.94 -1.53
H 1.70 -0.91 -0.21

13
product, 36.7 kcal/mol relative to the reactant
S 0.86 2.09 -1.44
C 0.31 0.87 -0.31
C -0.26 1.29 0.85
S -0.66 2.73 1.58
S -0.54 -0.23 1.84
C -0.38 -1.36 0.42
C 0.53 -0.59 -0.55
H 1.20 1.22 -2.41
H -1.88 -0.15 1.92
H -1.37 -1.51 0.00
H 0.03 -2.30 0.76
H 0.26 -0.87 -1.58
H 1.57 -0.87 -0.40

Bond lengths, start to saddle to product (Å; atoms in order): S4–H9 1.34, 2.01, 3.15; S5–H9 2.90, 1.50, 1.34


C=C=C(NN)C1CO1 → C=C/C(=N/N)C1CO1 ([1,3] hydrogen shift)

16
reactant, positions in Å
C 1.74 1.63 1.03
C 0.93 0.69 0.60
C 0.15 -0.25 0.12
N 0.27 -1.60 0.53
N -0.97 -2.09 1.05
C -0.85 -0.01 -0.95
C -0.67 1.04 -1.95
O -1.59 1.21 -0.88
H 2.72 1.77 0.60
H 1.45 2.29 1.84
H 1.03 -1.69 1.20
H -0.95 -3.10 1.01
H -1.08 -1.81 2.02
H -1.44 -0.88 -1.20
H -1.12 0.93 -2.93
H 0.21 1.66 -1.89

16
transition state, 43.9 kcal/mol above the reactant
C 1.68 1.49 0.79
C 1.39 0.23 0.43
C 0.19 -0.39 0.04
N 0.32 -1.63 0.53
N -0.83 -2.34 0.87
C -0.96 0.06 -0.76
C -0.79 1.20 -1.67
O -1.47 1.37 -0.44
H 2.69 1.76 1.08
H 0.93 2.26 0.85
H 1.44 -1.24 0.96
H -0.55 -3.28 1.12
H -1.30 -1.92 1.67
H -1.72 -0.68 -0.97
H -1.42 1.25 -2.55
H 0.18 1.67 -1.73

16
product, -24.9 kcal/mol relative to the reactant
C 1.64 1.51 0.87
C 1.45 0.19 0.72
C 0.23 -0.51 0.32
N 0.33 -1.80 0.39
N -0.72 -2.59 -0.05
C -0.98 0.17 -0.21
C -0.89 1.13 -1.31
O -1.17 1.56 0.02
H 2.61 1.87 1.17
H 0.86 2.23 0.70
H 2.26 -0.49 0.92
H -0.62 -3.50 0.36
H -1.64 -2.22 0.12
H -1.91 -0.38 -0.13
H -1.72 1.22 -2.00
H 0.09 1.40 -1.68

Changing bonds at start, saddle and product (Å; atoms numbered as listed): N4–H11 1.01, 1.26, 2.40; C2–H11 2.45, 1.56, 1.08